Calculated relative energies of isomers, eV (electronic energies, gas phase; best shapes found; ±0.03 eV)

CC[C@]1([C@H](C)N)S[C@@H]1F  0.00
C/C=C(/[C@@H](F)S)[C@H](C)N  0.21
CC[C@]1([C@@H](F)S)N[C@H]1C  0.60

CCC1=COC(S)O1  0.00
CC/C(=C/O)OC=S  0.05
CC/C(O)=C/OC=S  0.05
CC[C@]1(C=O)O[C@H]1S  0.31
[CH]SC(O)C(=O)CC  1.57

C=C1C2CC(C)(C)NP12  0.00
C#CC1CC(C)(C)NP1  0.29
C=C1[C@H]2[C@@H]1PNC2(C)C  0.29
CC1(C)CC=C=CPN1  0.68
C#CC(=P)CC(C)(C)N  1.23

C/C=C\C1=NCC1CC  0.00
C=C/C=C1\NCC1CC  0.13
C/C=C/CNC1=CCC1  0.40
CC[C@H]1CN[C@]12C=CC2  0.78
CCC(CN)C1=CC=C1  1.92

CC/C=N/C(F)C1CC1  0.00
CCC/N=C/C/C=C/F  0.06
CCCN1C(C)=CC1F  0.40
CCCN1C(F)=CC1C  0.51
CCCN1[C@H](F)[C@H]2C[C@H]21  0.81

CCC1CCCBN1C  0.00
CCCC(CC)N1BC1  1.90
BC/N=C(/CC)CCC  2.45
CCCC(CC)[N+]1=C[BH2-]1  2.57

CCC(NC)(NO)C(C)=N  0.00
CC[C@]1(NC)N(O)[C@@]1(C)N  0.49
CCC(NC)([NH2+][O-])C(C)=N  0.61

C/C=N\C(=O)C(=S)Br  0.00
O=C/N=C\CC(=S)Br  0.13
S=C(Br)C1N=CCO1  0.21
C=CN1OC1C(=S)Br  2.69

C=C(Cl)C(F)OC=O  0.00
C/C(Cl)=C(/F)OC=O  0.17
O=COC/C(Cl)=C/F  0.23
O=COC/C(Cl)=C\F  0.29
O=CO[C@]1(Cl)C[C@H]1F  0.79
O=CC[C@]1(Cl)O[C@@H]1F  0.88

C[SiH2]/C=C(/N)BON  0.00
C[SiH2]CC(=N)[BH-]1[NH2+]O1  0.02
C[SiH2]/C=C(/N)[BH-]1[NH2+]O1  0.07